Computed reactions, easiest found (gas phase, electronic energies; products apart; closed-shell steps only; machine-learned potential)

Start: CNC(C(C)C)C(C)(C)C
  C/N=C/C(C)C.CC(C)C   barrier 97 ± 1 kcal/mol, ΔE 10 ± 1 kcal/mol
Start: CCN1C(=O)CC1(C)Cl
  C=C1CC(=O)N1CC.Cl   barrier 34 ± 1 kcal/mol, ΔE 20 ± 1 kcal/mol
  CCN1C(=O)C=C1C.Cl   barrier 41 ± 1 kcal/mol, ΔE 35 ± 1 kcal/mol
  C=C(C)Cl.CCN=C=O   barrier 57 ± 1 kcal/mol, ΔE 18 ± 1 kcal/mol
  C=C.CC1(Cl)CC(O)=N1   barrier 68 ± 1 kcal/mol, ΔE 42 ± 1 kcal/mol
  CCNC(C)(Cl)C=C=O   barrier 84 ± 1 kcal/mol, ΔE 19 ± 1 kcal/mol
  CCN1C(O)=CC1(C)Cl   barrier 90 ± 1 kcal/mol, ΔE 36 ± 1 kcal/mol
Start: O=C[C@H]1[Si@@H]2CSP12
  C1=CP2SC[SiH]2O1   barrier 13 ± 1 kcal/mol, ΔE -35 ± 1 kcal/mol
  O=C=C1P[SiH]1CS   barrier 50 ± 1 kcal/mol, ΔE 15 ± 1 kcal/mol
  O/C=C1\[SiH]2CSP12   barrier 62 ± 1 kcal/mol, ΔE 12 ± 1 kcal/mol
Start: N#CSC1=C(N)O[C@H]2O[C@@H]12
  N#CS/C(=C/C=O)C(N)=O   barrier 9 ± 1 kcal/mol, ΔE -24 ± 1 kcal/mol
Start: O=C=C1C[C@]1(O)[C@H]1CCC=N1
  O=C=CCC(=O)C1CCC=N1   barrier 34 ± 1 kcal/mol, ΔE -26 ± 1 kcal/mol
  O=C1C/C1=C(\O)C1CCC=N1   barrier 46 ± 2 kcal/mol, ΔE 4 ± 1 kcal/mol
Start: NC(=O)C(=C=S)C(=O)Cl
  NC(=O)C1=C(Cl)OC1=S   barrier 26 ± 1 kcal/mol, ΔE 23 ± 1 kcal/mol
  N=C=O.OC(Cl)=C=C=S   barrier 40 ± 1 kcal/mol, ΔE 38 ± 1 kcal/mol
  N=C(O)C(=C=S)C(=O)Cl   barrier 44 ± 1 kcal/mol, ΔE 12 ± 1 kcal/mol
  Cl.O=C1NC(=O)C1=C=S   barrier 46 ± 1 kcal/mol, ΔE 19 ± 1 kcal/mol
  N=C=O.O=C(Cl)C#CS   barrier 54 ± 1 kcal/mol, ΔE 34 ± 1 kcal/mol
  N=C=O.O=C(Cl)C=C=S   barrier 63 ± 1 kcal/mol, ΔE 13 ± 1 kcal/mol
Start: CC(C)P(C)[C@H](C)[C@H](C)N
  C/C=C(/C)P(C)C(C)C.N   barrier 70 ± 1 kcal/mol, ΔE 12 ± 1 kcal/mol
  C.CC(C)P(C)C(C)C=N   barrier 85 ± 2 kcal/mol, ΔE 14 ± 1 kcal/mol
  CC=N.CCP(C)C(C)C   barrier 99 ± 1 kcal/mol, ΔE 17 ± 1 kcal/mol
Start: CCCCN(C=N)CC
  C=C.CCCC/N=C/N   barrier 56 ± 1 kcal/mol, ΔE 22 ± 1 kcal/mol
  C/C=N\CCCC.C=N   barrier 100 ± 1 kcal/mol, ΔE 31 ± 1 kcal/mol